Ring opening, calculated (electronic energies, gas phase)

(barrier, reaction energy; kcal/mol)
CCC1=C(CN)CP1O → C=C(CN)/C(CC)=P/O: 20.0 ± 0.6, 4.8 ± 0.6
CC1=C(O)[C@@](C)(CF)[C@@H]1C → C/C=C(C)\C(O)=C(\C)CF: 38.2 ± 0.7, -3.1 ± 0.7
C=C(O)C/C(C)=C1\C=CC1S → C=C(O)CC(C)=C=C/C=C\S: 48.1 ± 0.8, 3.1 ± 0.8
CCNC1=CC(C(N)=S)C1 → C=C(/C=C/C(N)=S)NCC: 33.1 ± 0.7, -6.5 ± 0.7
C=CN(S)C1=NCNN(C)O1 → C=CN(S)/C([O-])=N/C/[NH+]=N\C: 10.8 ± 0.8, -0.6 ± 0.8
CC1(Cl)C=CN1 → C/C(Cl)=C\C=N: 34.3 ± 0.4, -18.7 ± 0.4
C#C[C@@]1(C(=C)Cl)[C@H](O)N1C → C#C[C-](C(=C)Cl)/[N+](C)=C\O: 46.5 ± 0.7, 9.7 ± 0.7
C=NC1(N)CNS1 → C=NC(=[NH2+])CN[S-]: 21.4 ± 0.5, 12.2 ± 2.1
C=NCN1CC=C1OC=S → C=C/C(=N\CN=C)OC=S: 39.8 ± 0.7, -22.2 ± 0.7
S=C=C1C=NC1 → C=NC=C=C=S: 30.1 ± 0.5, 2.8 ± 0.4